Isomers by computed energy, kcal/mol (gas phase, no zero-point energy; best shapes found; ±0.7 kcal/mol)

| isomer | energy |
|---|---|
| CCC(=N)C(Br)C#N | 0.0 |
| CC[C@@H]1N[C@]1(Br)C#N | 15.7 |
| CCC1NN=C=C1Br | 79.1 |

---

| isomer | energy |
|---|---|
| C/C(O)=C(/S)C(=O)SC=O | 0.0 |
| CC1(O)OCSC(=O)C1=S | 13.0 |
| C[C@@]1(O)OCS[C@]12SC2=O | 14.8 |
| CC(=O)C(=S)C(=O)SCO | 15.6 |
| C=C(O)OCSC(O)=C=S | 51.4 |